[R]CC(C)OC(=O)CBr: calculated barriers for 6 substituents R (gas phase, electronic energies; products apart; lowest routes found; machine-learned potential, ±0.7 kcal/mol)

R = hydroxy: CC(CO)OC(=O)CBr → C=CCO.O=C(O)CBr

R,barrier relative to R = H / kcal/mol,reaction energy / kcal/mol
silyl,-3,+19
hydroxy,-1,+21
cyclopropyl,0,+20
H,0,+20
methoxycarbonyl,0,+21
formyl,+1,+20
(R = H: 51 kcal/mol)